Easiest reactions found, calculated (gas phase, no zero-point energy; products apart; closed-shell steps only; machine-learned potential, ±0.6 kcal/mol)

C=C(O/C=C\C)SN
* C/C=C\CC(=O)SN, Ea = 64.0 kcal/mol, energy change -26.8 kcal/mol  ([1,3] shift of a group)
* C=CC=O.C=CSN, Ea = 64.9 kcal/mol, energy change 8.6 kcal/mol
* C=C(O/C=C\C)[SH]=N, Ea = 77.9 kcal/mol, energy change 42.1 kcal/mol  ([1,2] hydrogen shift)

CN(CCF)C(=O)C[SiH3]
* C=C(O[SiH3])N(C)CCF, Ea = 26.3 kcal/mol, energy change 3.8 kcal/mol  ([1,3] shift of a group)
* C=C=O.CN([SiH3])CCF, Ea = 46.5 kcal/mol, energy change 32.5 kcal/mol  (loss of ketene)
* CN(CCF)/C(O)=C/[SiH3], Ea = 58.7 kcal/mol, energy change 21.0 kcal/mol  ([1,3] hydrogen shift)
* C=CN(C)C(=O)C[SiH3].F, Ea = 66.1 kcal/mol, energy change 8.8 kcal/mol  (loss of hydrogen fluoride)
* CCN(C)C(=O)C[SiH2]F, Ea = 68.3 kcal/mol, energy change -52.3 kcal/mol
* C/N=C(\O)C[SiH3].C=CF, Ea = 75.0 kcal/mol, energy change 34.2 kcal/mol
* C=CF.CNC(=O)C[SiH3], Ea = 85.9 kcal/mol, energy change 18.9 kcal/mol

CC(C)C(CO)N=C=O
* CC(C)C1COC(O)=N1, Ea = 52.8 kcal/mol, energy change -0.5 kcal/mol
* CC(C)/C=C\O.N#CO, Ea = 61.4 kcal/mol, energy change 40.3 kcal/mol
* CC(C)C1COC(=O)N1, Ea = 65.3 kcal/mol, energy change -15.5 kcal/mol
* C=O.CC(C)/C=N/C=O, Ea = 71.3 kcal/mol, energy change 36.2 kcal/mol  (loss of formaldehyde)
* C=CC.O=C/N=C\CO, Ea = 71.9 kcal/mol, energy change 43.5 kcal/mol  (loss of propene)
* C=CC.O=C/N=C/CO, Ea = 73.3 kcal/mol, energy change 45.2 kcal/mol  (loss of propene)
* C[C@@H](CO)[C@H](C)N=C=O, Ea = 74.5 kcal/mol, energy change 0.4 kcal/mol
* C[C@H]1CC(=O)N[C@@H]1CO, Ea = 87.8 kcal/mol, energy change -12.1 kcal/mol

C=CCCN(C)C(C)=O
* CN1CC=CCC1(C)O, Ea = 65.9 kcal/mol, energy change 3.5 kcal/mol
* C/N=C(/C)O.C=CC=C, Ea = 69.1 kcal/mol, energy change 28.8 kcal/mol  (loss of butadiene)
* C/N=C(\C)O.C=CC=C, Ea = 73.1 kcal/mol, energy change 27.5 kcal/mol  (loss of butadiene)
* C=CCC[NH+](C)C(=C)[O-], Ea = 73.8 kcal/mol, energy change 38.0 kcal/mol  ([1,3] hydrogen shift)
* C=CC=C.CNC(C)=O, Ea = 76.5 kcal/mol, energy change 14.3 kcal/mol  (loss of butadiene)
* CC(=O)N1CCC(C)C1, Ea = 91.9 kcal/mol, energy change -21.2 kcal/mol

C/C=C1/C(=C\C)[C@H](N)O[C@H]1C
* C=CC1=C(CC)[C@H](C)O[C@H]1N, Ea = 37.0 kcal/mol, energy change -2.9 kcal/mol  ([1,5] hydrogen shift)
* C/C=C(/C(C=N)=C\C)C(C)O, Ea = 62.6 kcal/mol, energy change 13.2 kcal/mol

CCOC/C(C)=C/CN
* C=C(C)CCN.CC=O, Ea = 48.1 kcal/mol, energy change 2.3 kcal/mol  (loss of acetaldehyde)
* C/C(=C\CN)CO.C=C, Ea = 71.9 kcal/mol, energy change 18.4 kcal/mol  (loss of ethylene)
* CCOC/C(C)=[C-]/C[NH3+], Ea = 72.8 kcal/mol, energy change 72.2 kcal/mol  ([1,3] hydrogen shift)
* CCOCC1(C)[CH-]C[NH2+]1, Ea = 73.2 kcal/mol, energy change 70.0 kcal/mol  (ring closure (ring of 4))
* CCOC[C@H](C)[C@H]1CN1, Ea = 82.4 kcal/mol, energy change 10.5 kcal/mol